Calculated reactions, lowest barriers found (gas phase, electronic energies; ±0.7 kcal/mol)

Reactions of CS(=O)C#CC[Si](C)(C)C

| product | barrier (kcal/mol) | reaction energy (kcal/mol) |
|---|---|---|
| [CH2-]C#C[S+](C)O[Si](C)(C)C | 36.0 | 2.6 |
| [CH2-][S+](O)C#CC[Si](C)(C)C | 50.9 | 30.7 |